Lowest calculated barriers found (gas phase, no zero-point energy; products apart; closed-shell steps only; machine-learned potential)

{"reactant": "C=N[C@@]1(C)[C@H](CBr)CC[C@H]1C", "reactions_kj_mol": [{"product": "C=CCCC(CBr)/C(C)=N/C", "reaction_energy": 56, "barrier": 211, "error": 3}, {"product": "C/N=C(\\C)C(C)CC/C=C/Br", "reaction_energy": 61, "barrier": 239, "error": 3}, {"product": "C/C=C/CC(CBr)/C(C)=N\\C", "reaction_energy": 50, "barrier": 243, "error": 3}, {"product": "CC1=NC[C@H](CBr)CC[C@H]1C", "reaction_energy": -31, "barrier": 324, "error": 9, "type": "[1,3] shift of a group"}, {"product": "C/N=C(\\C)C(C)C/C=C\\CBr", "reaction_energy": 48, "barrier": 389, "error": 4}, {"product": "C[C@@H]1[C@@H]2CN[C@@]1(C)[C@H](CBr)C2", "reaction_energy": -53, "barrier": 417, "error": 3}]}


{"reactant": "C[C@@H]1[C@@H](CN)N1[C@@](C)(F)C=O", "reactions_kj_mol": [{"product": "C=C[C@@H](CN)N[C@@](C)(F)C=O", "reaction_energy": -35, "barrier": 279, "error": 3}]}


{"reactant": "N=C1CCC1N", "reactions_kj_mol": [{"product": "N#CCC[CH-][NH3+]", "reaction_energy": 160, "barrier": 231, "error": 2}, {"product": "C=C.N=C=CN", "reaction_energy": 154, "barrier": 244, "error": 2, "type": "retro-[2+2] cycloaddition"}, {"product": "C=C=N.C=CN", "reaction_energy": 108, "barrier": 265, "error": 2, "type": "retro-[2+2] cycloaddition"}, {"product": "N[C@@]12CC[C@@H]1N2", "reaction_energy": 71, "barrier": 313, "error": 2}, {"product": "N.N=C1C=CC1", "reaction_energy": 80, "barrier": 315, "error": 2, "type": "loss of ammonia"}, {"product": "NC1=CCC1N", "reaction_energy": 18, "barrier": 343, "error": 2, "type": "[1,3] hydrogen shift"}, {"product": "N#CCCCN", "reaction_energy": -87, "barrier": 348, "error": 2}, {"product": "CCC(=N)C=N", "reaction_energy": -41, "barrier": 375, "error": 2}]}